Calculated reactions and barriers (gas phase, electronic energies; products apart; closed-shell steps only)

reactant: C=C1C[NH:1][C@@H:2]([NH2:3])[C@H]1N
product: C=C(C[NH2:1])C(N)[CH:2]=[NH:3]
bonds: broken N1–C2, N3–H4; formed N1–H4
barrier: 222 ± 2 kJ/mol
reaction energy: 45 ± 2 kJ/mol

reactant: C=C1C[NH:1][C@@H:2]([NH2:3])[C@H]1N
product: C=C1C[N:1]=[CH:2]C1N.[NH3:3]
bonds: broken N1–H4, C2–N3; formed N3–H4
barrier: 233 ± 2 kJ/mol
reaction energy: 47 ± 2 kJ/mol

* * *

reactant: C[Si@H]1C[C@H:2]([CH3:1])[C@@H:3]1C
product: C[SiH](C[CH:2]=[CH2:1])[CH2:3]C
bonds: broken C1–H4, C2–C3; formed C3–H4
barrier: 258 ± 9 kJ/mol
reaction energy: -10 ± 2 kJ/mol

reactant: C[Si@H]1C[C@H:1](C)[C@@H:2]1[CH3:3]
product: C[SiH](C[CH2:1]C)[CH:2]=[CH2:3]
bonds: broken C1–C2, C3–H4; formed C1–H4
barrier: 261 ± 9 kJ/mol
reaction energy: -3 ± 2 kJ/mol